Calculated start, saddle point and product (electronic energies, gas phase; from a machine-learned potential, ±0.6 kcal/mol)

C=NB(CC)/C(C)=C\C → C#N.C/C=C(/C)BCC (loss of hydrogen cyanide)

23
reactant, positions in Å
C -1.495 -0.737 2.703
N -1.076 -0.518 1.547
B -0.596 -0.186 0.310
C -1.601 0.282 -0.823
C -1.314 -0.326 -2.198
C 0.959 -0.302 0.058
C 1.483 -1.639 -0.403
C 1.789 0.735 0.221
C 1.386 2.101 0.690
H -1.788 -1.737 3.018
H -1.581 0.066 3.435
H -1.495 1.371 -0.898
H -2.636 0.095 -0.531
H -1.418 -1.412 -2.180
H -0.297 -0.100 -2.517
H -1.996 0.058 -2.955
H 2.557 -1.602 -0.584
H 0.991 -1.960 -1.323
H 1.287 -2.409 0.345
H 2.847 0.598 0.003
H 0.322 2.146 0.921
H 1.601 2.859 -0.065
H 1.935 2.382 1.590

23
transition state, 47.1 kcal/mol above the reactant
C -1.380 -1.451 1.704
N -1.187 -1.940 0.640
B -0.631 -0.250 0.479
C -1.606 0.419 -0.587
C -1.420 -0.140 -1.998
C 0.944 -0.308 0.281
C 1.579 -1.588 -0.197
C 1.710 0.781 0.451
C 1.240 2.133 0.893
H -1.680 -1.434 2.733
H -0.914 0.189 1.628
H -1.403 1.494 -0.600
H -2.651 0.313 -0.281
H -1.645 -1.207 -2.028
H -0.389 -0.013 -2.329
H -2.066 0.358 -2.720
H 2.651 -1.462 -0.354
H 1.128 -1.923 -1.132
H 1.433 -2.398 0.520
H 2.773 0.706 0.235
H 0.192 2.127 1.186
H 1.359 2.867 0.093
H 1.828 2.492 1.741

23
product, 32.5 kcal/mol relative to the reactant
C -1.037 -1.810 2.076
N -1.407 -2.478 1.211
B -0.675 0.545 0.069
C -1.753 0.298 -1.039
C -1.437 -0.443 -2.335
C 0.816 0.106 0.098
C 1.322 -1.006 -0.792
C 1.709 0.709 0.916
C 1.487 1.829 1.883
H -0.694 -1.184 2.867
H -1.089 1.159 1.012
H -2.163 1.291 -1.266
H -2.585 -0.197 -0.521
H -1.135 -1.471 -2.142
H -0.631 0.041 -2.886
H -2.308 -0.473 -2.989
H 2.354 -1.262 -0.549
H 1.282 -0.723 -1.843
H 0.713 -1.904 -0.681
H 2.743 0.367 0.863
H 0.437 2.071 2.010
H 2.001 2.728 1.543
H 1.915 1.576 2.854

Changing bonds at start, saddle and product (Å; atoms numbered as listed): C1-H11 1.09, 1.71, 3.15; N2-B3 1.37, 1.79, 3.31; B3-H11 3.29, 1.26, 1.20